Easiest reactions found, calculated (electronic energies, gas phase; relative to separate molecules; products apart, ions in contact; closed-shell steps only; from a machine-learned potential)

Reactant: CC#CC1(N)CCC1
Product: C#CC.N=C1CCC1
Barrier: 317 ± 2 kJ/mol
Reaction energy: 84 ± 2 kJ/mol

Reactant: C/C=C(\CC)C(C)(C)ON
Product: CCC(CC)=C(C)C.N=O
Barrier: 190 ± 3 kJ/mol
Reaction energy: 114 ± 3 kJ/mol

Reactant: C/C=C(\CC)C(C)(C)ON
Product: C/C=C/C(C)(C)ON.C=C
Barrier: 355 ± 9 kJ/mol
Reaction energy: 110 ± 3 kJ/mol

Reactant: C/C=C(\CC)C(C)(C)ON
Product: CCC1(CC)NOC1(C)C
Barrier: 360 ± 3 kJ/mol
Reaction energy: 1 ± 3 kJ/mol

Reactant: C/C=C(\CC)C(C)(C)ON
Product: CC[C@@H]1[C@@H](C)NOC1(C)C
Barrier: 375 ± 3 kJ/mol
Reaction energy: -68 ± 3 kJ/mol

Reactant: C1CC[SiH2]NC1
Product: [CH-]1CCC[NH2+][SiH2]1
Barrier: 296 ± 2 kJ/mol
Reaction energy: 238 ± 2 kJ/mol

Reactant: C1CC[SiH2]NC1
Product: C=CCC[SiH2]N
Barrier: 325 ± 2 kJ/mol
Reaction energy: 47 ± 2 kJ/mol

Reactant: C1CC[SiH2]NC1
Product: N=CCCC[SiH3]
Barrier: 339 ± 2 kJ/mol
Reaction energy: 140 ± 2 kJ/mol

Reactant: C1CC[SiH2]NC1
Product: C1C[Si@@H]2NC[C@H]12.[H][H]
Barrier: 376 ± 2 kJ/mol
Reaction energy: 219 ± 2 kJ/mol

Reactant: C1CC[SiH2]NC1
Product: CCCCN=[SiH2]
Barrier: 386 ± 2 kJ/mol
Reaction energy: 191 ± 2 kJ/mol

Reactant: C1CC[SiH2]NC1
Product: C=N[SiH2]CCC
Barrier: 446 ± 2 kJ/mol
Reaction energy: 82 ± 2 kJ/mol

Reactant: C1CC[SiH2]NC1
Product: CC1CC[SiH2]N1
Barrier: 449 ± 2 kJ/mol
Reaction energy: -1 ± 2 kJ/mol

Reactant: C1CC[SiH2]NC1
Product: N[SiH]1CCCC1
Barrier: 489 ± 9 kJ/mol
Reaction energy: -53 ± 2 kJ/mol

Reactant: C#CC1(S)CO1.C=C(N)C#CCl
Product: NC1=C=C(Cl)C(C2(S)CO2)=CC1
Barrier: 107 ± 4 kJ/mol
Reaction energy: -220 ± 4 kJ/mol

Reactant: C#CC1(S)CO1.C=C(N)C#CCl
Product: NC1(C#CCl)C=C=C(S)COC1
Barrier: 220 ± 4 kJ/mol
Reaction energy: -128 ± 4 kJ/mol

Reactant: CC1(N)CNO1.S=C=C1COO1
Product: CC1(N)C[NH+](/C([S-])=C2/COO2)O1
Barrier: -6 ± 4 kJ/mol
Reaction energy: -103 ± 4 kJ/mol

Reactant: C[C@@H]1[C@H]2C(=O)CN12
Product: C=NC(C)C=C=O
Barrier: 114 ± 2 kJ/mol
Reaction energy: -39 ± 2 kJ/mol

Reactant: C[C@@H]1[C@H]2C(=O)CN12
Product: CC1C2=C(O)CN21
Barrier: 341 ± 2 kJ/mol
Reaction energy: 220 ± 2 kJ/mol

Reactant: C[C@@H]1[C@H]2C(=O)CN12
Product: C[C@@H]1[C@H]2C(O)=CN12
Barrier: 350 ± 2 kJ/mol
Reaction energy: 101 ± 2 kJ/mol

Reactant: C=CC(C=[NH2+])CN
Product: C=C/C=C/N.C=[NH2+]
Barrier: 93 ± 2 kJ/mol
Reaction energy: 73 ± 2 kJ/mol

Reactant: C=CNOC(F)F
Product: CC=N.O=C(F)F
Barrier: 140 ± 2 kJ/mol
Reaction energy: -160 ± 2 kJ/mol

Reactant: C=CNOC(F)F
Product: N=CCF.O=CF
Barrier: 203 ± 2 kJ/mol
Reaction energy: -110 ± 2 kJ/mol

Reactant: C=CNOC(F)F
Product: C/C=N/OC(F)F
Barrier: 240 ± 2 kJ/mol
Reaction energy: -57 ± 2 kJ/mol